Easiest reactions found, calculated (gas phase, no zero-point energy; relative to separate molecules; products apart, ions in contact; from a machine-learned potential)

**C=C(CO)OCN=S**

| product | barrier (kcal/mol) | reaction energy (kcal/mol) |
|---|---|---|
| C=NSCC(=O)CO | 6.9 ± 2.1 | -36.5 ± 2.1 |
| C=C(CO)O/C=N\S | 38.6 ± 2.1 | -24.9 ± 2.1 |
| C=C([O-])CO.C=[N+]=S | 41.6 ± 2.1 | 21.3 ± 2.1 |
| C=C(CO)O/C=N/S | 47.9 ± 2.1 | -23.3 ± 2.1 |

---

**C=C1CC[SiH2]1.C=N/N=C/O**

| product | barrier (kcal/mol) | reaction energy (kcal/mol) |
|---|---|---|
| C=NN(C=O)CC1CC[SiH2]1 | 26.9 ± 0.7 | -31.9 ± 0.7 |
| O/C=[N+]1/[N-]CCC12CC[SiH2]2 | 29.2 ± 2.1 | -0.9 ± 0.7 |
| C=NN(C=O)C1(C)CC[SiH2]1 | 31.4 ± 0.7 | -34.2 ± 0.7 |
| C=C1CC[SiH]1C/N=N/CO | 52.4 ± 0.7 | -16.2 ± 0.7 |

---

**CC1=C(O)ON1C.CPOCF**

| product | barrier (kcal/mol) | reaction energy (kcal/mol) |
|---|---|---|
| CN1O[C@H](O)[C@@]1(C)P(C)OCF | 31.6 ± 0.9 | -31.6 ± 0.8 |

---

**CO/C(=C\O)C(N)(N)F**

| product | barrier (kcal/mol) | reaction energy (kcal/mol) |
|---|---|---|
| CO/C(=C\O)C(=N)N.F | 25.1 ± 0.6 | 7.8 ± 0.6 |

---

**C/C=C1/C=CC(C)(O)OC1**

| product | barrier (kcal/mol) | reaction energy (kcal/mol) |
|---|---|---|
| C/C=C(/C=C\C(C)=O)CO | 46.8 ± 0.4 | 7.8 ± 0.4 |
| CC[C@]12C=C[C@](C)(OC1)O2 | 73.4 ± 0.4 | 6.1 ± 0.4 |
| CCC1=C[C@H]2C[C@@]2(O)OC1 | 81.5 ± 2.1 | 16.4 ± 0.4 |
| C.C/C=C1/C=CC(=O)OC1 | 89.4 ± 0.4 | 0.0 ± 0.4 |

---

**C=C(CC)N(O)/C(C)=N/C**

| product | barrier (kcal/mol) | reaction energy (kcal/mol) |
|---|---|---|
| CC/C(CO)=N/C(C)=N/C | 48.0 ± 0.7 | -40.2 ± 0.7 |